[R]COP(OC)OC (loss of formaldehyde): calculated barriers against R (gas phase, electronic energies; products apart; closed-shell steps only; lowest routes found; ±3 kJ/mol)

R = methyl: CCOP(OC)OC → C=O.CCOPOC

barrier, reaction energy (kJ/mol)
ethyl: 296, +178
ethynyl: 297, +178
2-oxopropyl: 297, +179
acetoxy: 298, +176
aminomethyl: 299, +182
cyclobutyl: 300, +179
mercapto: 300, +182
methyl: 302, +177